[1,4] hydrogen shift, calculated reaction energy and barrier (electronic energies, gas phase; closed-shell steps only; machine-learned potential)

reaction energy, barrier in kJ/mol
C/C(O)=C1\CCOC(=O)S1 | C/C([O-])=C1\CCOC(=O)[SH+]1 | 196 ± 3 | 204 ± 3
C/C(=C\N=O)C/C(P)=C/N | CC(/C=N/[O-])CC(=P)C=[NH2+] | 70 ± 9 | 177 ± 9
C=C=C(CC(C)(N)CO)NO | C=C/C(CC(C)(N)CO)=[NH+]\[O-] | -84 ± 3 | 103 ± 3
CSC(=C=S)CF | C=[S+]/C(=C/[S-])CF | 94 ± 2 | 181 ± 2
COC(=O)/C(=N/S)PCl | CO/C(O)=C(\N=[SH+])[P-]Cl | 132 ± 3 | 153 ± 3
COC(=C=NN)CC=O | COC(=C=[NH+]N)/C=C\[O-] | 53 ± 3 | 192 ± 3
N=NC#C/C=C(\S)CN | N=[N+]=C=C/C=C(\[S-])CN | -35 ± 3 | 104 ± 3
COC1OC(/C(S)=N/N)=C1C | CO[C@H]1O/C(=C(/[S-])N=[NH2+])[C@H]1C | 7 ± 3 | 162 ± 3
COC#CO[SiH2]C | CO/C=[C-]/[O+]=[SiH]\C | 138 ± 9 | 173 ± 2
COC(=N)C(=S)Cl | C=[O+]/C(N)=C(/[S-])Cl | 148 ± 9 | 217 ± 2